Easiest reactions found, calculated (gas phase, electronic energies; reactants and products apart; from a machine-learned potential)

product, barrier, reaction energy (kcal/mol)

# CC/C(O)=C1\CC1(F)C=O
CCC(=O)C1=C(C=O)C1.F	40 ± 1	16 ± 1
CC/C(O)=C1C=C\1C=O.F	79 ± 1	34 ± 1
# O=C=C=C(O)N=C=S
O=C=C1C(=S)N=C1O	22 ± 1	11 ± 1
O=C=CC(=O)N=C=S	33 ± 1	-25 ± 1
N#CSC(=O)C#CO	34 ± 1	19 ± 1
N#CS.O=C=C=C=O	37 ± 1	2 ± 1
O=C=C=C=NC(O)=S	50 ± 1	3 ± 1
O=C(C#CO)N=C=S	51 ± 1	14 ± 1
# C/C(F)=C\N.CSC(O)CO
CS[C@H](O)CO[C@H](N)[C@@H](C)F	43 ± 1	-18 ± 1
# C=C(B(C)CS)N(C)OCC
CCO/[N+](C)=C(/C)[B-]1(C)CS1	24 ± 1	-8 ± 1
C=C=NC.CCOB(C)CS	29 ± 1	-41 ± 1
C/N=C(/C)[B-]1(C)C[SH+]1.CC=O	34 ± 1	-25 ± 1
C=[S+][BH-](C)C(=C)N(C)OCC	47 ± 1	28 ± 1
CCO/[N+](C)=C1\CC[B-]1(C)S	48 ± 1	-3 ± 1
# C[C@H]1NP2C(=N)N[C@@H]12
C[C@H]1[NH2+]P2C(=N)[N-][C@@H]12	51 ± 1	36 ± 1
C/C=C\NC(=N)P=N	52 ± 1	-4 ± 1
CC1C=PN1.N=C=N	58 ± 1	19 ± 1
C[C@H]1NP[C@H]1NC#N	74 ± 1	2 ± 1
# CC/C(N)=C/OCP
C=P.CCC(N)C=O	40 ± 1	10 ± 1
C=P.CC/C(N)=C/O	50 ± 1	13 ± 1
C/C=C(\[NH3+])[CH-]OCP	81 ± 1	67 ± 1
# C#C[C@H](O)[C@@](C)(O)C#CCC
CCC(=C=C(C)O)C=C=CO	35 ± 1	-3 ± 1
C=C(O)C#CCC.C=C=CO	56 ± 1	22 ± 1
C#CC(O)C(C)=O.C#CCC	82 ± 1	14 ± 1
C#CC=O.CCC#CC(C)O	96 ± 1	21 ± 1
# O=N[C@H]1OC[C@@H]2O[C@H]12
O=CC1COC=NO1	46 ± 1	-30 ± 1
O=NC1COC=CO1	55 ± 2	-7 ± 1
O/N=C1/OC[C@@H]2O[C@H]12	61 ± 1	-17 ± 1
O=NC1=CC(O)CO1	66 ± 1	-14 ± 1
O=N[C@H]1OC=C[C@@H]1O	66 ± 1	-15 ± 1
C=COC(C=O)N=O	78 ± 2	0 ± 1
# CC#CC(O)C=S
Cc1cc(O)cs1	36 ± 1	-52 ± 1
CC1=C=C(O)CS1	39 ± 1	0 ± 1
C=C=C1[C@H](O)[C@@H]1S	44 ± 1	19 ± 1
CC(=C=CO)C=S	48 ± 1	-5 ± 1
CC1=C=CC(O)S1	53 ± 1	21 ± 2
CC#C/C(O)=C\S	58 ± 1	-6 ± 1
CC#CC=C=S.O	75 ± 1	10 ± 1
CC1=CC(O)C1=S	82 ± 1	-16 ± 1
C#CC.O=CC=S	88 ± 1	17 ± 1
# C[C@]1(S)CCCN=N[C@H]1N
C[C@]1([S-])CCC[NH+]=N[C@H]1N	44 ± 1	29 ± 1
C.NC1N=NCCCC1=S	86 ± 2	17 ± 1
# N#CSC1(F)NO1
N#CSNC(=O)F	32 ± 2	-64 ± 1
O=C(F)NN=C=S	33 ± 1	-51 ± 1
# CC=C=C(C)/C=C\OC(F)S
CC=C=C(C)CC=O.FC=S	37 ± 1	7 ± 1
CC=C=C(C)/C=C\OC=S.F	39 ± 1	3 ± 1
C/C=C1\SC(F)OCC=C1C	41 ± 1	-30 ± 1
CC=C=C(C)/C=C\O.FC=S	41 ± 1	9 ± 1